Computed reactions and their energies (gas phase, no zero-point energy; products apart; closed-shell steps only; machine-learned potential, ±0.5 kcal/mol)

{
 "reactant": "C=CCCC(C)(C)PO",
 "reactions_kcal_mol": [
  {
   "product": "CC1(C)CCCCP1O",
   "reaction_energy": -29.2
  },
  {
   "product": "CC1(C)CCCCOP1",
   "reaction_energy": -8.7
  },
  {
   "product": "C=CCCC(C)C.O=P",
   "reaction_energy": 25.5
  },
  {
   "product": "C[C@@H]1CC[C@@](C)(PO)C1",
   "reaction_energy": -18.3
  },
  {
   "product": "CC1(PO)CCCCC1",
   "reaction_energy": -21.4
  }
 ]
}

---

{
 "reactant": "FC1CC=NO1",
 "reactions_kcal_mol": [
  {
   "product": "F.c1cnoc1",
   "reaction_energy": -0.7,
   "type": "loss of hydrogen fluoride"
  },
  {
   "product": "N=CCC(=O)F",
   "reaction_energy": -34.3
  },
  {
   "product": "C#N.CC(=O)F",
   "reaction_energy": -28.4,
   "type": "loss of hydrogen cyanide"
  },
  {
   "product": "C=C=N.O=CF",
   "reaction_energy": -0.5
  },
  {
   "product": "O=N/C=C\\CF",
   "reaction_energy": 34.5
  },
  {
   "product": "O=NC/C=C/F",
   "reaction_energy": 36.1
  }
 ]
}

---

{
 "reactant": "N#Cc1cnc[nH]1",
 "reactions_kcal_mol": [
  {
   "product": "N#CC1=NCN=C1",
   "reaction_energy": 19.9,
   "type": "[1,5] hydrogen shift"
  },
  {
   "product": "N#CC1C=NC=N1",
   "reaction_energy": 23.4,
   "type": "[1,5] hydrogen shift"
  },
  {
   "product": "N=C=C1C=NC=N1",
   "reaction_energy": 33.8,
   "type": "hydrogen shift"
  },
  {
   "product": "[C-]#[N+]C1[C]NC=N1",
   "reaction_energy": 79.0,
   "type": "[2,2] sigmatropic shift"
  },
  {
   "product": "N#CC=C=NC=N",
   "reaction_energy": 44.3
  }
 ]
}

---

{
 "reactant": "CCCN(C)C(=O)OC",
 "reactions_kcal_mol": [
  {
   "product": "C/N=C(/O)OC.C=CC",
   "reaction_energy": 40.3,
   "type": "loss of propene"
  },
  {
   "product": "C=CC.CNC(=O)OC",
   "reaction_energy": 18.8,
   "type": "loss of propene"
  },
  {
   "product": "C=C.COC(=O)N(C)C",
   "reaction_energy": 27.6,
   "type": "loss of ethylene"
  },
  {
   "product": "C=O.CCCN(C)[C]O",
   "reaction_energy": 72.8,
   "type": "loss of formaldehyde"
  },
  {
   "product": "COCCCN(C)C=O",
   "reaction_energy": 17.8
  }
 ]
}

---

{
 "reactant": "OC1=CC=C=CO1",
 "reactions_kcal_mol": [
  {
   "product": "C#C/C=C\\C(=O)O",
   "reaction_energy": -35.1,
   "type": "ring opening"
  }
 ]
}

---

{
 "reactant": "CNC1C=C1N",
 "reactions_kcal_mol": [
  {
   "product": "CN.N=C1C=C1",
   "reaction_energy": 20.4,
   "type": "loss of methylamine"
  },
  {
   "product": "C=N.NC1=CC1",
   "reaction_energy": 19.3
  },
  {
   "product": "CNC1(N)C=C1",
   "reaction_energy": 3.0,
   "type": "[1,3] shift of a group"
  },
  {
   "product": "CNC1=CC1=N.[H][H]",
   "reaction_energy": 23.4,
   "type": "loss of hydrogen"
  }
 ]
}